Easiest reactions found, calculated (gas phase, electronic energies; relative to separate molecules; products apart, ions in contact; machine-learned potential)

Reactions of CCC(=S)CC.CSC(=O)NN

| product | barrier (kcal/mol) | reaction energy (kcal/mol) |
|---|---|---|
| CCC(S)(CC)O/C(=N\N)SC | 38.2 ± 0.8 | 5.0 ± 0.8 |

* * *

Reactions of N[C@@H]1C[C@]1(CF)[C@@H](O)F

| product | barrier (kcal/mol) | reaction energy (kcal/mol) |
|---|---|---|
| F.N[C@@H]1C[C@@]1(C=O)CF | 40.0 ± 0.6 | 8.6 ± 0.6 |
| C[C@](C=N)(CF)[C@@H](O)F | 87.7 ± 0.7 | -11.7 ± 0.6 |

* * *

Reactions of C=CC1(F)SN=CC1=C

| product | barrier (kcal/mol) | reaction energy (kcal/mol) |
|---|---|---|
| F[C@@]12SN=C[C@@]13CC[C@H]32 | 42.5 ± 0.7 | 13.0 ± 0.6 |
| C=Cc1sncc1CF | 45.8 ± 0.6 | -20.9 ± 0.6 |
| C=C1C=NS[C@@]12C[C@H]2F | 53.8 ± 0.6 | 9.1 ± 0.6 |
| C=C=C(F)C(=C)/C=N\S | 63.8 ± 0.7 | 37.2 ± 0.6 |
| C#C.Cc1cnsc1F | 65.6 ± 0.6 | 25.0 ± 0.6 |

* * *

Reactions of COS(=O)(=O)OCc1ccc(F)cc1.[SiH4]

| product | barrier (kcal/mol) | reaction energy (kcal/mol) |
|---|---|---|
| CO[SH](=O)(O[SiH3])OCc1ccc(F)cc1 | 50.3 ± 1.1 | 22.0 ± 1.1 |
| COS(=O)(O)([SiH3])OCc1ccc(F)cc1 | 79.0 ± 1.1 | 33.6 ± 1.1 |

* * *

Reactions of CCC(O)SO.N=CCSCO

| product | barrier (kcal/mol) | reaction energy (kcal/mol) |
|---|---|---|
| CC[C@@H](O)SO[C@@H](N)CSCO | 24.9 ± 0.8 | -16.5 ± 0.8 |
| CCC(OC=N)SO.CSCO | 83.5 ± 0.8 | -7.2 ± 0.8 |
| CCC(O)SOC=N.CSCO | 86.7 ± 0.8 | -3.8 ± 0.9 |

* * *

Reactions of C/C=C1\NCC1(S)CC

| product | barrier (kcal/mol) | reaction energy (kcal/mol) |
|---|---|---|
| CC[C@@]12CN[C@]1(CC)S2 | 33.3 ± 0.6 | -1.4 ± 0.6 |
| C=CC1=C(CC)CN1.S | 67.0 ± 2.1 | 24.3 ± 0.6 |
| C/C=C(\NC)C(=S)CC | 67.8 ± 0.6 | -8.3 ± 0.6 |

* * *

Reactions of COC(=O)COS(=O)(=O)OC.[SiH4]

| product | barrier (kcal/mol) | reaction energy (kcal/mol) |
|---|---|---|
| COC(COS(=O)(=O)OC)O[SiH3] | 42.2 ± 0.9 | -26.6 ± 0.8 |
| COC(=O)CO[SH](=O)(OC)O[SiH3] | 48.6 ± 0.8 | 26.2 ± 0.9 |
| COC(=O)COS(=O)(O)([SiH3])OC | 79.7 ± 0.9 | 31.2 ± 0.8 |

* * *

Reactions of CON(C)C(F)(Br)CF

| product | barrier (kcal/mol) | reaction energy (kcal/mol) |
|---|---|---|
| Br.CON(C)/C(F)=C\F | 37.9 ± 0.6 | 28.8 ± 0.7 |
| COC(F)(CF)N(C)Br | 52.2 ± 0.7 | -13.6 ± 0.6 |
| C=O.CNC(F)(Br)CF | 61.5 ± 2.1 | -21.5 ± 0.6 |
| C=NC(F)(Br)CF.CO | 62.0 ± 0.7 | -14.2 ± 0.6 |

* * *

Reactions of C=C(O)[C-]1C2O[S+]12.FCNN=S

| product | barrier (kcal/mol) | reaction energy (kcal/mol) |
|---|---|---|
| OC1=C2SOC2SN(NCF)C1 | 12.0 ± 0.9 | -23.8 ± 0.9 |
| C=C([O-])C1=COS1.FCN[NH+]=S | 32.9 ± 2.2 | 18.1 ± 2.2 |

* * *

Reactions of C=C=CC=C=S.CNC1=C(C)OO1

| product | barrier (kcal/mol) | reaction energy (kcal/mol) |
|---|---|---|
| C=C1C=CC(=S)[C@@]2(C)OO[C@@]12NC | 23.5 ± 1.0 | -69.0 ± 0.9 |

* * *

Reactions of C=C(CCC)OC(=C)OC

| product | barrier (kcal/mol) | reaction energy (kcal/mol) |
|---|---|---|
| C#CCCC.COC(C)=O | 48.2 ± 0.4 | 1.7 ± 0.4 |
| C=C(CCC)CC(=O)OC | 60.4 ± 0.4 | -32.5 ± 0.4 |
| C#COC.CCCC(C)=O | 66.5 ± 0.4 | 30.8 ± 0.4 |
| C#COC.C=C(O)CCC | 88.2 ± 0.4 | 42.2 ± 0.4 |
| C=C1OCC(C)(CCC)O1 | 91.1 ± 0.4 | -23.6 ± 0.4 |

* * *

Reactions of C=COC.COS(=O)(=O)OCC(C)=O

| product | barrier (kcal/mol) | reaction energy (kcal/mol) |
|---|---|---|
| C=C(COS(=O)(=O)OC)OC(C)OC | 37.8 ± 1.0 | -9.3 ± 1.0 |